Loss of ethylene: 12 computed examples (electronic energies, gas phase; products apart, ions in contact; closed-shell steps only)

(barrier, reaction energy; eV)
CCC(=S)C#CCNC → C=C.CNCC=C=C=S: 2.64 ± 0.03, 1.30 ± 0.03
CCO/C(C)=C(\Br)OCOS → C/C(O)=C(/Br)OCOS.C=C: 2.85 ± 0.03, 0.63 ± 0.03
[O-]CCBr → C=C.[O-]Br: 2.42 ± 0.01, 1.49 ± 0.01
BPC(N)(CCl)OCC → BPC(N)(O)CCl.C=C: 3.09 ± 0.03, 0.80 ± 0.03
CCC(C#N)(CC)C(C)=S → C=C.CCC(=C=N)C(C)=S: 2.74 ± 0.03, 1.94 ± 0.03
CCO/C(C)=C(\Br)OCOS → C=C.CC(=O)C(Br)OCOS: 1.94 ± 0.03, 0.28 ± 0.03
CCC(=O)C1=NOCSCS1 → C=C.O=CC1=NOCSCS1: 3.77 ± 0.03, 1.44 ± 0.03
C=C(C)C(C)(N)OCC → C=C.C=C(C)C(C)(N)O: 3.09 ± 0.03, 0.76 ± 0.03
C=NOC(Cl)OCC → C=C.C=NOC(O)Cl: 2.91 ± 0.02, 0.71 ± 0.02
C=C(OC)C(C)OCC → C=C.C=C(OC)C(C)O: 3.11 ± 0.02, 0.80 ± 0.02
CCCN=C=C=C(C)F → C=C.C=NC=C=C(C)F: 2.61 ± 0.03, 1.23 ± 0.03
CC[C@H]1C=C(O)[C@@H](C)[C@@H]1N → C=C.C[C@@H]1[C@@H](O)C=C[C@H]1N: 3.06 ± 0.03, 1.34 ± 0.03